Calculated reaction energies (electronic energies, gas phase; products apart; closed-shell steps only; from a machine-learned potential, ±0.7 kcal/mol)

{"reactant": "NC(=O)CC(=S)C1CC1", "reactions_kcal_mol": [{"product": "C=C/C=C(\\S)CC(N)=O", "reaction_energy": -4.3}, {"product": "C=C(S)C1CC1.N=C=O", "reaction_energy": 23.1, "type": "loss of isocyanic acid"}, {"product": "N=C(O)CC(=S)C1CC1", "reaction_energy": 13.1, "type": "[1,3] hydrogen shift"}, {"product": "NC(=O)/C=C(\\S)C1CC1", "reaction_energy": 2.1, "type": "[1,3] hydrogen shift"}, {"product": "NC(=O)CC(S)=C1CC1", "reaction_energy": 15.9, "type": "[1,3] hydrogen shift"}, {"product": "C=C(C)C(=S)CC(N)=O", "reaction_energy": -8.0}]}

{"reactant": "CC1(C2CCC2)ON=C1F", "reactions_kcal_mol": [{"product": "C/C(=C(\\F)N=O)C1CCC1", "reaction_energy": 4.8, "type": "ring opening"}, {"product": "CC(=C1CCC1)/C(F)=N\\O", "reaction_energy": -10.1}, {"product": "C=C(/C(F)=N\\O)C1CCC1", "reaction_energy": -7.2}]}

{"reactant": "CP(C)CC(=S)Cc1ccccc1", "reactions_kcal_mol": [{"product": "CP(C)CC(=S)/C=C1/C=CC=CC1", "reaction_energy": 25.0, "type": "hydrogen shift"}]}

{"reactant": "CC#CN1CC(C)OCO1", "reactions_kcal_mol": [{"product": "CC=C=NCC(C)OC=O", "reaction_energy": -60.0}, {"product": "C=C(C)OCON=C=CC", "reaction_energy": -0.5}, {"product": "C=CCN(C#CC)OCO", "reaction_energy": 14.3}]}